Calculated relative energies of isomers, kJ/mol (gas phase, no zero-point energy; best shapes found; machine-learned potential)

isomer,energy
CN=C=C(O)CC[SiH3],0
CN(O)[C]C1CC[SiH2]1,175 ± 2
CN(O)C#CCC[SiH3],179 ± 2

---

isomer,energy
NC1OC=N/C1=N/O,0
NC1OCN=C1N=O,119 ± 9
N=COCN=C=NO,128 ± 9
NC1OC=[NH+]/C1=N/[O-],155 ± 9
N=C/C(N=O)=N\CO,177 ± 9

---

isomer,energy
N=C(OC=O)/C(S)=C(\N)O,0
N=C(OC=O)/C(S)=C(/N)O,24 ± 3
NC1(O)NC(OC=O)=C1S,135 ± 3

---

isomer,energy
C/C=C(\C)C(CC)N[SiH3],0
C=C(CC)C(CC)N[SiH3],3 ± 3
C/C=C\C(C)(CC)N[SiH3],6 ± 3
CC[C@@H]1N([SiH3])[C@]1(C)CC,33 ± 3
CCCC(C)(CC)N=[SiH2],77 ± 3
CC[C@H](N=[SiH2])[C@@H](C)CC,84 ± 3

---

isomer,energy
CC/C(C)=C\CCBr,0
C=C(CC)CCCBr,3 ± 2
CC1(CCCBr)CC1,30 ± 2

---

isomer,energy
C=[PH](F)C(C)(O)CCl,0
CC(O)(CCl)PCF,26 ± 2
CC(Cl)(CO)PCF,29 ± 2